Lowest calculated barriers found (gas phase, electronic energies; products apart; from a machine-learned potential, ±0.5 kcal/mol)

reaction, barrier, reaction energy (kcal/mol)
C/C(O)=C/SNCl -> C/C([O-])=C/[S+]=N.Cl | 22.1 | -2.1
C/C(O)=C/SNCl -> CC(=O)C=S.NCl | 23.1 | 11.0
C/C(O)=C/SNCl -> C=C(O)C=S.NCl | 60.8 | 12.7
C/C(O)=C/SNCl -> CC(=O)CSNCl | 69.6 | -5.6